Easiest reactions found, calculated (electronic energies, gas phase; relative to separate molecules)

{"reactant": "CC(Cl)Oc1ccccc1.Cl", "reactions_kcal_mol": [{"product": "C[C@H](Cl)O[C@]1(Cl)C=CC=CC1", "barrier": 36.3, "reaction_energy": 15.4, "error": 0.8, "type": "addition"}, {"product": "C[C@H](Cl)OC1=C[C@H](Cl)CC=C1", "barrier": 46.9, "reaction_energy": 13.8, "error": 0.8, "type": "addition"}, {"product": "C[C@H](Cl)OC1=CC=C[C@H](Cl)C1", "barrier": 50.5, "reaction_energy": 14.3, "error": 0.8, "type": "addition"}, {"product": "C[C@H](Cl)O[C@@H]1C=C[C@@H](Cl)C=C1", "barrier": 52.1, "reaction_energy": 19.4, "error": 0.9, "type": "addition"}, {"product": "C[C@H](Cl)O[C@@H]1C=CC=C[C@H]1Cl", "barrier": 55.7, "reaction_energy": 18.2, "error": 0.9, "type": "addition"}]}

{"reactant": "C[C@H](Cl)[C@@H]1CO1.Cl", "reactions_kcal_mol": [{"product": "C[C@H](Cl)[C@@H](O)CCl", "barrier": 35.2, "reaction_energy": -33.0, "error": 0.5}]}

{"reactant": "C=CCCCl.Cl", "reactions_kcal_mol": [{"product": "CC(Cl)CCCl", "barrier": 33.5, "reaction_energy": -22.4, "error": 0.4, "type": "addition"}, {"product": "ClCCCCCl", "barrier": 41.7, "reaction_energy": -19.6, "error": 0.4, "type": "addition"}]}

{"reactant": "CC(=O)CC(C)Cl.Cl", "reactions_kcal_mol": [{"product": "C[C@H](Cl)C[C@@](C)(O)Cl", "barrier": 24.3, "reaction_energy": -9.5, "error": 0.6, "type": "addition"}, {"product": "C[C@H](Cl)C[C@](C)(O)Cl", "barrier": 24.7, "reaction_energy": -7.6, "error": 0.6, "type": "addition"}]}

{"reactant": "Cl.NC(=O)CCCl", "reactions_kcal_mol": [{"product": "NC(O)(Cl)CCCl", "barrier": 15.5, "reaction_energy": 5.6, "error": 0.5, "type": "addition"}]}

{"reactant": "C#N.CC(Cl)[N+](=O)[O-]", "reactions_kcal_mol": [{"product": "CC(Cl)N1OC=NO1", "barrier": 41.5, "reaction_energy": 23.2, "error": 0.6, "type": "[3+2] cycloaddition"}, {"product": "C/C(Cl)=[N+](/[O-])OC=N", "barrier": 41.6, "reaction_energy": 8.5, "error": 0.6, "type": "addition"}]}